Calculated reactions, lowest barriers found (gas phase, electronic energies; reactants and products apart; closed-shell steps only; machine-learned potential)

reaction, barrier, reaction energy (kcal/mol)
C[C@H]1B(ON)[C@@H]1N -> CC1C2[NH2+][B-]12ON | 6.0 ± 0.5 | 5.0 ± 0.6
C[C@H]1B(ON)[C@@H]1N -> C/C=C(\N)BON | 29.5 ± 0.6 | -26.7 ± 0.5
C[C@H]1B(ON)[C@@H]1N -> CC(BON)C=N | 43.7 ± 0.5 | -22.9 ± 0.5
C[C@H]1B(ON)[C@@H]1N -> CCC(N)B1NO1 | 50.8 ± 0.6 | -26.7 ± 0.5
C=C(O)CCP.O=CCC(=O)F -> O=C(F)CC(O)CC(=O)CCP | 13.8 ± 0.8 | -29.5 ± 0.8
C=C(O)CCP.O=CCC(=O)F -> O=C(F)CCOCC(=O)CCP | 48.2 ± 0.9 | -14.6 ± 0.8
C=C(O)CCP.O=CCC(=O)F -> C=C(CCP)OC=O.CC(=O)F | 67.5 ± 0.9 | -9.0 ± 0.8
N#C[C@]1(N)C[C@@H]1Br -> C=CC(N)(Br)C#N | 33.7 ± 0.5 | -5.3 ± 0.5
N#C[C@]1(N)C[C@@H]1Br -> N#CC1([NH3+])C[C-]1Br | 67.1 ± 0.5 | 64.2 ± 0.5
N#C[C@]1(N)C[C@@H]1Br -> N=C1CC1Br.[C-]#[NH+] | 76.7 ± 0.5 | 52.3 ± 0.5
N#C[C@]1(N)C[C@@H]1Br -> Br.N#CC1(N)C=C1 | 80.3 ± 0.5 | 40.9 ± 0.5
C=C1CNCCC1CC -> C=CC(CC)C(=C)CN | 75.3 ± 0.7 | 15.9 ± 0.6
C=C1CNCCC1CC -> C=NCC(=C)C(C)CC | 86.8 ± 2.1 | 16.8 ± 0.6
C=C1CNCCC1CC -> C=CC(CC)CCN=C | 116.0 ± 0.7 | 19.6 ± 0.6